Computed reactions, easiest found (electronic energies, gas phase; products apart; closed-shell steps only)

reactant: C#CC(C)(CC=O)ON
product: C#C[C@@]1(C)C[C@H](O)NO1
barrier: 1.44 ± 0.03 eV
reaction energy: -0.42 ± 0.03 eV

reactant: C#CC(C)(CC=O)ON
product: C=C=C(C)CC=O.N=O
barrier: 1.98 ± 0.03 eV
reaction energy: 1.05 ± 0.03 eV

reactant: C#CC(C)(CC=O)ON
product: C#CC(=C)ON.C=CO
barrier: 2.83 ± 0.03 eV
reaction energy: 1.39 ± 0.03 eV

reactant: C#CC(C)(CC=O)ON
product: C#CC(C)(/C=C/O)ON
barrier: 2.96 ± 0.03 eV
reaction energy: 0.39 ± 0.03 eV

reactant: C=CC(C)(CC)CF
product: C/C=C(\C)CF.C=C
barrier: 2.57 ± 0.02 eV
reaction energy: 1.04 ± 0.03 eV

reactant: C=CC(C)(CC)CF
product: C[C@@H]1[C@@H](C)C1(C)CF
barrier: 3.50 ± 0.09 eV
reaction energy: 0.15 ± 0.02 eV

reactant: C=CC(C)(CC)CF
product: C=C/C(C)=C/C.CF
barrier: 3.55 ± 0.09 eV
reaction energy: 0.88 ± 0.02 eV

reactant: C=CC(C)(CC)CF
product: C=C.CC/C(C)=C/F
barrier: 3.58 ± 0.09 eV
reaction energy: 1.03 ± 0.02 eV

reactant: C=CC(C)(CC)CF
product: C=C/C(C)=C\C.CF
barrier: 3.69 ± 0.09 eV
reaction energy: 0.90 ± 0.02 eV

reactant: C=C=C1N(C)C1(Br)C=S
product: C=C=C(N=C)/C(Br)=C\S
barrier: 0.73 ± 0.03 eV
reaction energy: -1.07 ± 0.03 eV

reactant: C=C=C1N(C)C1(Br)C=S
product: C=C=C=[N+](C)/C(Br)=C/[S-]
barrier: 0.88 ± 0.03 eV
reaction energy: 0.12 ± 0.09 eV

reactant: C=C=C1N(C)C1(Br)C=S
product: C=C=C(Br)/C(C=S)=N\C
barrier: 1.53 ± 0.09 eV
reaction energy: -1.14 ± 0.03 eV

reactant: C=C=C1N(C)C1(Br)C=S
product: C=NC(Br)(C#CC)C=S
barrier: 1.75 ± 0.03 eV
reaction energy: -1.01 ± 0.03 eV

reactant: C[C@@]12CCS[C@@H]1OC2
product: C=O.CC1=CSCC1
barrier: 2.36 ± 0.03 eV
reaction energy: 0.57 ± 0.02 eV

reactant: C[C@@]12CCS[C@@H]1OC2
product: C=C(C)CCSC=O
barrier: 2.72 ± 0.02 eV
reaction energy: -0.18 ± 0.03 eV

reactant: C[C@@]12CCS[C@@H]1OC2
product: CC1(C=S)CCOC1
barrier: 3.20 ± 0.02 eV
reaction energy: 0.23 ± 0.02 eV

reactant: FCCC1=NN(F)O1
product: O=C(CCF)/N=N/F
barrier: 0.29 ± 0.03 eV
reaction energy: -2.17 ± 0.02 eV

reactant: [BH3-][O+]1CC1Cc1ccccc1
product: BOC(C)Cc1ccccc1
barrier: 1.78 ± 0.03 eV
reaction energy: -2.73 ± 0.03 eV

reactant: [BH3-][O+]1CC1Cc1ccccc1
product: [BH3-][OH+]C/C=C/c1ccccc1
barrier: 2.10 ± 0.03 eV
reaction energy: -0.52 ± 0.03 eV

reactant: CC1=NC(=S)C([SiH3])N(C)CO1
product: C=[N+](C)C([SiH3])C(=S)/N=C(/C)[O-]
barrier: 0.78 ± 0.03 eV
reaction energy: 0.61 ± 0.03 eV

reactant: CC1=NC(=S)C([SiH3])N(C)CO1
product: CC1=NC(S)=C([SiH3])N(C)CO1
barrier: 2.07 ± 0.03 eV
reaction energy: 0.06 ± 0.03 eV

reactant: CC1=NC(=S)C([SiH3])N(C)CO1
product: C/C=N/C(=S)C([SiH3])N(C)C=O
barrier: 2.68 ± 0.03 eV
reaction energy: -0.44 ± 0.03 eV

reactant: CC1=NC(=S)C([SiH3])N(C)CO1
product: C[C@@H]1N=C2S[SiH2][C@H]2N(C)CO1
barrier: 3.12 ± 0.03 eV
reaction energy: -0.62 ± 0.03 eV

reactant: CC#C[C@@H](O)[C@@](O)(F)C=O
product: CC=C=CO.O=CC(=O)F
barrier: 1.89 ± 0.03 eV
reaction energy: 0.65 ± 0.03 eV

reactant: CC#C[C@@H](O)[C@@](O)(F)C=O
product: CC#CC(O)C(=O)C=O.F
barrier: 2.11 ± 0.03 eV
reaction energy: 0.54 ± 0.03 eV

reactant: CC#C[C@@H](O)[C@@](O)(F)C=O
product: CC#C[C@H]1O[C@H](O)[C@]1(O)F
barrier: 2.42 ± 0.03 eV
reaction energy: 0.41 ± 0.03 eV

reactant: CC#C[C@@H](O)[C@@](O)(F)C=O
product: CC1=C=C(O)C(O)(F)CO1
barrier: 2.92 ± 0.04 eV
reaction energy: 0.49 ± 0.03 eV

reactant: CC#C[C@@H](O)[C@@](O)(F)C=O
product: C/C=C1/O[C@H]1[C@@](O)(F)C=O
barrier: 3.23 ± 0.03 eV
reaction energy: 0.41 ± 0.03 eV

reactant: CC#C[C@@H](O)[C@@](O)(F)C=O
product: CC(O)=C=CC(O)(F)C=O
barrier: 3.42 ± 0.03 eV
reaction energy: -0.05 ± 0.03 eV